Computed reactions, easiest found (gas phase, electronic energies; products apart, ions in contact; closed-shell steps only)

# O=C1[C@@H](C2CCC2)CC[C@@H]1C1CC1

| product | barrier (kJ/mol) | reaction energy (kJ/mol) | kind |
|---|---|---|---|
| C1=CCC1.OC1=CCCC1C1CC1 | 273 ± 2 | +170 ± 2 |  |
| CCC/C=C1\CCC(C2CC2)C1=O | 292 ± 9 | -35 ± 2 |  |
| C=C(C)[C@H]1CC[C@H](C2CCC2)C1=O | 297 ± 9 | -35 ± 2 |  |
| C1=CCC1.O=C1CCCC1C1CC1 | 449 ± 2 | +124 ± 2 |  |

* * *

# NC(=O)[C@@H]1CC[C@@H](B(O)O)C1=O

| product | barrier (kJ/mol) | reaction energy (kJ/mol) | kind |
|---|---|---|---|
| N=C=O.OB(O)C1CCC=C1O | 192 ± 4 | +140 ± 4 | loss of isocyanic acid |
| N=C(O)[C@@H]1CC[C@@H](B(O)O)C1=O | 206 ± 4 | +62 ± 4 | [1,3] hydrogen shift |
| NC(=O)C1CCC(B(O)O)=C1O | 292 ± 4 | +26 ± 4 | [1,3] hydrogen shift |

* * *

# CNOC1(C)CS1

| product | barrier (kJ/mol) | reaction energy (kJ/mol) | kind |
|---|---|---|---|
| CNOC(C)C=S | 193 ± 2 | +20 ± 2 |  |
| C=C(CS)ONC | 194 ± 2 | +15 ± 2 |  |
| C=N.CC1(O)CS1 | 236 ± 2 | -72 ± 2 |  |

* * *

# CC1=CCNC=C1OC#N

| product | barrier (kJ/mol) | reaction energy (kJ/mol) | kind |
|---|---|---|---|
| Cc1cc[nH+]cc1.N#C[O-] | 191 ± 3 | -104 ± 3 |  |
| CC1=C(OC#N)C=NCC1 | 198 ± 3 | -10 ± 3 | [1,5] hydrogen shift |
| CC1=C(OC#N)CNC=C1 | 222 ± 3 | -8 ± 3 | [1,5] hydrogen shift |
| CC1=C=CNCC1N=C=O | 234 ± 3 | +48 ± 3 | [3,3] sigmatropic shift |
| CC1=CCNC#C1.N=C=O | 279 ± 3 | +214 ± 3 | loss of isocyanic acid |
| CC1=C(OC#N)CN2CC12 | 284 ± 3 | +76 ± 3 |  |
| CC1=CC[N-]C=C1OC#[NH+] | 311 ± 3 | +179 ± 9 | [1,6] hydrogen shift |

* * *

# CO[C@@H]1CC[C@@H](NC(C)=O)C1=O

| product | barrier (kJ/mol) | reaction energy (kJ/mol) | kind |
|---|---|---|---|
| CO[C@@H]1CC[C@@H](/N=C(\C)O)C1=O | 206 ± 4 | +55 ± 4 | [1,3] hydrogen shift |
| C=C(O)N[C@@H]1CC[C@@H](OC)C1=O | 284 ± 4 | +110 ± 4 | [1,3] hydrogen shift |
| C=C=O.CO[C@@H]1CC[C@@H](N)C1=O | 317 ± 4 | +178 ± 4 | loss of ketene |
| COCCCC1N=C(C)OC1=O | 366 ± 4 | +15 ± 4 |  |
| C.CO[C@@H]1CC[C@@H](N=C=O)C1=O | 367 ± 4 | +72 ± 4 | loss of methane |
| CCC(OC)C(=O)/C=N/C(C)=O | 425 ± 4 | +105 ± 4 |  |

* * *

# CCNC(C)OC

| product | barrier (kJ/mol) | reaction energy (kJ/mol) | kind |
|---|---|---|---|
| C/C=N\CC.CO | 221 ± 2 | +68 ± 2 | loss of methanol |
| CC=O.CCNC | 297 ± 2 | +36 ± 2 | loss of acetaldehyde |
| C=C.COC(C)N | 298 ± 2 | +78 ± 2 | loss of ethylene |
| C.CC=N.CC=O | 353 ± 2 | +63 ± 2 |  |
| C.C=NC(C)OC | 361 ± 9 | +70 ± 2 | loss of methane |
| CC=N.CCOC | 382 ± 2 | +69 ± 2 |  |
| C.CC/N=C/OC | 411 ± 2 | +26 ± 2 | loss of methane |

* * *

# CCC(CC)=C(F)SCl

| product | barrier (kJ/mol) | reaction energy (kJ/mol) | kind |
|---|---|---|---|
| C/C=C(/CC)C(F)=S.Cl | 166 ± 3 | +17 ± 3 | loss of hydrogen chloride |
| C/C=C(\CC)C(F)=S.Cl | 169 ± 3 | +4 ± 3 | loss of hydrogen chloride |
| CCC(Cl)(CC)C(F)=S | 173 ± 9 | -42 ± 3 | [1,3] shift of a group |

* * *

# C/C=N/OCN

| product | barrier (kJ/mol) | reaction energy (kJ/mol) | kind |
|---|---|---|---|
| C/C=[NH+]/[O-].C=N | 160 ± 2 | +140 ± 2 |  |
| C=N.CCN=O | 244 ± 2 | +154 ± 2 |  |
| CC#N.NCO | 245 ± 2 | -112 ± 2 |  |
| C=CNOCN | 298 ± 2 | +69 ± 2 | [1,3] hydrogen shift |